Retro-[4+2] cycloaddition, calculated (gas phase, no zero-point energy; products apart; closed-shell steps only)

(barrier, reaction energy; kcal/mol)
CC1CC=COC1 → C=CC.C=CC=O: 55.1 ± 0.3, 28.5 ± 0.3
COCC1=N[C@@H](C)CC[C@@H]1Cl → C/C=N/C(=C\Cl)COC.C=C: 71.5 ± 0.8, 47.5 ± 0.8
CC1(Cl)ONC=C=C1O → C#C/C(O)=C(/C)Cl.N=O: 37.4 ± 0.8, 24.0 ± 0.6
CC1=CCN=CO1 → C#N.C=CC(C)=O: 42.6 ± 0.5, 15.0 ± 0.5
CC1=CCSC(F)N1O → C=C/C(C)=N\O.FC=S: 48.4 ± 0.7, 23.0 ± 0.7
CC1(O)OCSN=C1NN → C/C(O)=C(\N=S)NN.C=O: 55.1 ± 2.1, 40.6 ± 2.1
CC1(Cl)ONC=C=C1O → CC(=O)Cl.N=CC#CO: 19.0 ± 0.6, -30.0 ± 0.6
CC1=C(N=O)CCCO1 → C=C.C=C(N=O)C(C)=O: 56.9 ± 0.6, 40.3 ± 0.6
CC1=NN(C)C=CC1 → C=C/C=N/C.CC#N: 41.3 ± 0.6, 5.5 ± 0.6
C=CC1=CN(N)CNC1 → C=CC(=C)/C=N/N.C=N: 50.7 ± 0.6, 27.7 ± 0.6